Computed activation energies (gas phase, electronic energies; relative to separate molecules; closed-shell steps only; machine-learned potential)

CS/C(S)=C/Cl.NC1CCS1

| product | barrier (kcal/mol) |
|---|---|
| CS[C@H](S)[C@@H](Cl)N[C@@H]1CCS1 | 51.9 ± 0.8 |

CC1=CCN(C)C1F

| product | barrier (kcal/mol) |
|---|---|
| Cc1ccn(C)c1.F | 33.4 ± 0.6 |
| CC1=C[N+](C)=CC1.[F-] | 63.0 ± 0.6 |
| C=C[C@]1(C)[C@H](F)N1C | 72.3 ± 2.1 |
| CC1=CC[NH+](C)[C-]1F | 80.1 ± 0.6 |
| C=C[C@H](C)[C@@H](F)N=C | 82.9 ± 0.6 |

CN1COC(=O)C1

| product | barrier (kcal/mol) |
|---|---|
| CN(C=O)CC=O | 72.3 ± 0.5 |
| C=NCC(=O)OC | 79.7 ± 0.5 |
| CN1C=C(O)OC1 | 80.7 ± 0.5 |
| C=NCOC(=C)O | 83.4 ± 0.5 |
| CN(C=C=O)CO | 85.1 ± 0.5 |
| O=C1CN(CO)C1 | 92.7 ± 0.5 |
| CN(C=O)C[C]O | 97.5 ± 0.5 |
| OC12CN(CO1)C2 | 105.7 ± 0.5 |